Computed reactant, transition state and product (gas phase, electronic energies; from a machine-learned potential, ±0.9 kcal/mol)

CC(C)(C)/[O+]=C1/C=C(Br)C(=O)O1 → CC(C)(C)[OH+]C([O-])=C=C(Br)C#[O+]

22
reactant, positions in Å
O -1.8 -3.0 1.8
C -1.9 -2.1 1.1
O -0.7 -1.2 0.8
C -1.2 -0.3 -0.0
O -0.4 0.6 -0.5
C -2.6 -0.4 -0.3
C -3.0 -1.5 0.3
Br -4.7 -2.2 0.5
H -3.1 0.3 -1.0
C 1.8 -0.5 -0.7
C 1.1 0.8 -0.2
C 1.4 2.0 -1.0
C 1.2 1.0 1.3
H 1.6 -1.4 -0.1
H 2.8 -0.3 -0.7
H 1.5 -0.7 -1.8
H 0.8 2.8 -0.7
H 1.2 1.8 -2.1
H 2.4 2.2 -0.9
H 0.6 1.8 1.6
H 1.0 0.1 1.9
H 2.3 1.3 1.4

22
transition state, 85.4 kcal/mol above the reactant
O -2.3 -3.6 2.1
C -2.7 -2.8 1.4
O -0.1 -1.6 1.2
C -0.8 -0.9 0.5
O -0.4 0.2 -0.2
C -2.2 -0.8 0.1
C -3.1 -1.8 0.5
Br -4.9 -1.9 0.1
H -1.4 0.3 -0.6
C 1.9 -0.2 -0.9
C 1.0 0.9 -0.3
C 0.8 2.0 -1.2
C 1.4 1.3 1.1
H 2.0 -1.1 -0.2
H 2.9 0.2 -1.0
H 1.6 -0.5 -1.9
H 0.1 2.7 -0.8
H 0.4 1.7 -2.2
H 1.7 2.5 -1.4
H 0.7 2.0 1.5
H 1.5 0.4 1.7
H 2.4 1.8 1.0

22
product, 74.0 kcal/mol relative to the reactant
O -2.6 -1.9 2.9
C -2.9 -1.8 1.8
O -0.0 -1.9 0.5
C -0.9 -1.2 0.1
O -0.5 0.3 -0.1
C -2.2 -1.3 -0.3
C -3.2 -1.6 0.5
Br -5.0 -2.0 -0.0
H -1.0 0.6 -0.9
C 1.8 -0.2 -1.2
C 1.0 0.8 -0.3
C 0.9 2.1 -0.9
C 1.5 0.8 1.1
H 2.0 -1.1 -0.7
H 2.7 0.3 -1.5
H 1.2 -0.4 -2.1
H 0.2 2.8 -0.3
H 0.5 2.1 -1.9
H 1.8 2.6 -0.9
H 0.9 1.4 1.8
H 1.5 -0.2 1.6
H 2.6 1.2 1.2

Changing bonds at start, saddle and product (Å; atoms numbered as listed): C2–O3 1.46, 2.81, 3.21; C6–H9 1.08, 1.56, 2.35; O5–H9 2.74, 1.13, 0.97